Calculated reactions (gas phase, no zero-point energy; relative to separate molecules; closed-shell steps only)

**CC#CN1C[C@@H](O)[C@H](F)N1**
  CC#CN1CC(O)C=N1.F   barrier 45.6 ± 0.7 kcal/mol  (loss of hydrogen fluoride)

**NCC(=C=O)/C=N/O**
  NCC1=CN(O)C1=O   barrier 24.3 ± 0.6 kcal/mol  (ring closure (ring of 4))
  C=N.O=C=C=CNO   barrier 47.7 ± 0.6 kcal/mol
  C=N.OC#C/C=N/O   barrier 50.8 ± 0.6 kcal/mol
  N#CC(=C=O)CN.O   barrier 59.4 ± 0.6 kcal/mol  (loss of water)
  O=C1NCC1/C=N/O   barrier 64.7 ± 0.6 kcal/mol

**C=CN=C=CC.NC(N)=C=C=S**
  CC=C=NCCNC(N)=C=C=S   barrier 64.7 ± 0.8 kcal/mol  (addition)

**CCOC(C)CC(C)C**
  C=CCC(C)C.CCO   barrier 71.0 ± 0.4 kcal/mol  (loss of ethanol)
  C=C.CC(C)CC(C)O   barrier 72.1 ± 0.4 kcal/mol  (loss of ethylene)

**C=C(N)C(C)(C)O**
  CC1(C)OC1(C)N   barrier 48.1 ± 0.5 kcal/mol
  CC(=N)C(C)(C)O   barrier 63.6 ± 0.5 kcal/mol  ([1,3] hydrogen shift)
  C=C(C)C(=C)N.O   barrier 66.0 ± 0.5 kcal/mol  (loss of water)
  C.C=C(N)C(C)=O   barrier 85.3 ± 0.5 kcal/mol  (loss of methane)

**CC(C)=C=C(C)C**
  CC#CC(C)(C)C   barrier 102.3 ± 0.3 kcal/mol  ([1,3] shift of a group)